Calculated reaction energies (electronic energies, gas phase; reactants and products apart; machine-learned potential, ±0.6 kcal/mol)

reaction, reaction energy (kcal/mol)
CCC(=O)C(=O)N=C=O >> C/C=C1\OC(=O)N=C1O  0.0
CCC(=O)C(=O)N=C=O >> C/C=C(\O)C(=O)N=C=O  3.0
CCC(=O)C(=O)N=C=O >> O=C1CCC(=O)C(O)=N1  2.3
CCC(=O)C(=O)N=C=O >> C=C.O=C=NC=O.[C-]#[O+]  35.6
CCC(=O)C(=O)N=C=O >> O=C1CCC(=O)C(=O)N1  -11.4
CCC(=O)C(=O)N=C=O >> C/C=C1\OC(O)=NC1=O  5.4
S=C1COC(=S)SC1 >> C=C1CSC(=O)SS1  -17.4
S=C1COC(=S)SC1 >> C=C1COC(=S)SS1  0.6
S=C1COC(=S)SC1 >> S=C1OC=C(S)CS1  1.0
S=C1COC(=S)SC1 >> S=C1OCC(S)=CS1  -0.1
S=C1COC(=S)SC1 >> S=C1CO[C@@]2(S)S[C@@H]12  8.9
C=C(S)C1CC1.OCC=C(O)O >> C[C@@](S)(C1CC1)[C@@H](CO)C(=O)O  -44.0
C=C(S)C1CC1.OCC=C(O)O >> O=C(O)[C@@H](CO)C[C@@H](S)C1CC1  -42.3
C=C(S)C1CC1.OCC=C(O)O >> O=C(O)[C@@H](CO)C[C@H](S)C1CC1  -42.7
CC(=N)N(C=N)C(C)N >> C#N.C/C=N/C(C)=N.N  26.9
CC(=N)N(C=N)C(C)N >> CC#N.CC(N)/N=C\N  5.6
CC(=N)N(C=N)C(C)N >> CC(=N)NC=N.CC=N  14.4
CC(=N)N(C=N)C(C)N >> C#N.CC(=N)NC(C)N  8.9
CC(=N)N(C=N)C(C)N >> C.CC(=N)N(C=N)C=N  11.7